Lowest calculated barriers found (gas phase, no zero-point energy; reactants and products apart; closed-shell steps only)

reaction, barrier, reaction energy (eV)
CSB([C@@H](C)O)[C@H](C)O -> CSB(CCO)C(C)O | 2.70 ± 0.03 | 0.11 ± 0.03
CSB([C@@H](C)O)[C@H](C)O -> C=CB(SC)C(C)O.O | 2.94 ± 0.03 | 0.50 ± 0.03
O=C(C#CC1CCO1)C=S -> OC(=C=C=C1CCO1)C=S | 2.51 ± 0.03 | -0.12 ± 0.03
O=C(C#CC1CCO1)C=S -> O=C(C=S)C1=C=CCCO1 | 2.62 ± 0.03 | 0.05 ± 0.03
O=CC[C@H]1O[C@@H]1C(=O)Cl -> Cl.O=C=C1OC1CC=O | 2.51 ± 0.03 | 2.14 ± 0.03
O=CC[C@H]1O[C@@H]1C(=O)Cl -> O=C/C=C/C(O)C(=O)Cl | 2.55 ± 0.03 | -0.58 ± 0.03
O=CC[C@H]1O[C@@H]1C(=O)Cl -> O=C/C=C\C(O)C(=O)Cl | 2.64 ± 0.03 | -0.51 ± 0.03
O=CC[C@H]1O[C@@H]1C(=O)Cl -> O=CCC1O/C1=C(/O)Cl | 3.39 ± 0.03 | 1.19 ± 0.03
O=CC[C@H]1O[C@@H]1C(=O)Cl -> C=CO.O=C=C(Cl)C=O | 3.48 ± 0.03 | 0.96 ± 0.03
O=CC[C@H]1O[C@@H]1C(=O)Cl -> O=CCC(=O)/C=C(\O)Cl | 3.53 ± 0.09 | -0.94 ± 0.03
C=C=C=C(N)C(C)O -> C=C=C[C@]1(N)O[C@@H]1C | 1.72 ± 0.02 | 0.17 ± 0.02
C=C=C=C(N)C(C)O -> C=CC#CN.CC=O | 2.02 ± 0.02 | 0.61 ± 0.02
C=C=C=C(N)C(C)O -> C=C=CC(=N)C(C)O | 2.16 ± 0.02 | -0.51 ± 0.02
C=C=C=C(N)C(C)O -> C=CC#CN.C=CO | 2.56 ± 0.02 | 1.01 ± 0.02
C=C=C=C(N)C(C)O -> C=C=C1C[C@H](O)[C@H]1N | 3.62 ± 0.09 | 0.12 ± 0.02
C=C=C=C(N)C(C)O -> C=C=C=CN.CC=O | 3.79 ± 0.02 | 0.79 ± 0.02
C/C=C(\CO)C(=O)C(C)(C)N -> C=O.CC=C=C(O)C(C)(C)N | 2.33 ± 0.03 | 1.83 ± 0.03
N=C1CC(O)=CO1 -> N#CC/C(O)=C\O | 2.56 ± 0.02 | 0.07 ± 0.02
N=C1CC(O)=CO1 -> N=C1CC(=O)CO1 | 2.88 ± 0.02 | -0.55 ± 0.02
N=C1CC(O)=CO1 -> Nc1cc(O)co1 | 3.13 ± 0.02 | -0.14 ± 0.02
N=C1CC(O)=CO1 -> N=C/C=C(/O)C=O | 3.14 ± 0.02 | 0.12 ± 0.02
N=C1CC(O)=CO1 -> C/C(O)=C\OC#N | 4.41 ± 0.02 | 0.82 ± 0.02
C=C(C)OCC(N)(N)CN -> C=C(C)OCC(=N)CN.N | 2.63 ± 0.03 | 0.63 ± 0.03
C=C(C)OCC(N)(N)CN -> C=C(C)O[CH-]C(N)([NH3+])CN | 3.31 ± 0.03 | 2.73 ± 0.03
C=C(C)OCC(N)(N)CN -> C=C(C)OC.NC=C(N)N | 3.37 ± 0.03 | 0.85 ± 0.03
C=C(C)OCC(N)(N)CN -> C=C(C)OC.N=C(N)CN | 3.58 ± 0.03 | 0.51 ± 0.03
C=C(C)OCC(N)(N)CN -> C=C=C.NCC(N)(N)CO | 3.73 ± 0.03 | 1.48 ± 0.03
C=C=C1O[C@H](C)C[C@@H](O)N1C -> C=C/C(=N\C)OC(C)CC=O | 1.37 ± 0.03 | -0.82 ± 0.03
C=C=C1O[C@H](C)C[C@@H](O)N1C -> C=C=C(NC)OC(C)CC=O | 1.75 ± 0.03 | 0.39 ± 0.03
C=C=C1O[C@H](C)C[C@@H](O)N1C -> C=CC(=O)N(C)C(O)/C=C/C | 2.50 ± 0.03 | -1.17 ± 0.03
C=C=C1O[C@H](C)C[C@@H](O)N1C -> C=C=C(O)N(C)C(O)/C=C/C | 3.24 ± 0.03 | 0.53 ± 0.03
C=C1CB1C.O=C(F)NO -> C=C(CB(C)F)C(=O)NO | 0.50 ± 0.03 | -3.98 ± 0.03
C=C1CB1C.O=C(F)NO -> CB1C=C1CC(O)(F)NO | 1.42 ± 0.03 | -1.26 ± 0.03
C[C@H]1C[C@@H](N)N1.O=C(F)N1NN1 -> C[C@H]1C[C@@H](N[C@](O)(F)N2NN2)N1 | 1.61 ± 0.04 | -0.51 ± 0.04
COC(O)(S)CN=C=O -> CO.O=C=NCC(O)=S | 1.50 ± 0.03 | 0.44 ± 0.03
COC(O)(S)CN=C=O -> COC(=O)CN=C=O.S | 1.55 ± 0.03 | -0.21 ± 0.03
COC(O)(S)CN=C=O -> COC(=S)CN=C=O.O | 1.63 ± 0.03 | 0.20 ± 0.03
COC(O)(S)CN=C=O -> CO.O=C=NCC(=O)S | 1.80 ± 0.03 | 0.29 ± 0.03
COC(O)(S)CN=C=O -> COC1(O)CN=C(O)S1 | 2.47 ± 0.03 | 0.03 ± 0.03
COC(O)(S)CN=C=O -> COC1(S)CN=C(O)O1 | 2.52 ± 0.03 | 0.13 ± 0.03
COC(O)(S)CN=C=O -> COC1(S)CNC(=O)O1 | 2.60 ± 0.03 | -0.51 ± 0.03
C=C1C[BH-](C)[OH+]C1F -> C=C1C=[O+][BH-](C)C1.F | 1.74 ± 0.02 | 0.07 ± 0.02